Partners for C#CCl: lowest calculated barriers found (electronic energies, gas phase; reactants and products apart; closed-shell steps only)

pyridine: ClC1=C[C@H]2C=C[C@@H]1C=N2, barrier 33.0 ± 0.7 kcal/mol, ΔE -20.6 ± 0.6 kcal/mol
methylamine: [CH-]=C(Cl)[NH2+]C, barrier 25.8 ± 0.3 kcal/mol, ΔE +15.2 ± 0.4 kcal/mol
phenol: C=C(Cl)C1C=CC=CC1=O, barrier 33.0 ± 0.7 kcal/mol, ΔE -26.0 ± 0.7 kcal/mol
dimethylborane: CB(C)/C=C/Cl, barrier 6.5 ± 0.4 kcal/mol, ΔE -59.3 ± 0.4 kcal/mol
water: C=C(O)Cl, barrier 49.4 ± 0.3 kcal/mol, ΔE -37.1 ± 0.3 kcal/mol
ethanol: C=C(Cl)OCC, barrier 40.5 ± 0.4 kcal/mol, ΔE -41.7 ± 0.4 kcal/mol
hydrogen chloride: C=C(Cl)Cl, barrier 44.4 ± 0.3 kcal/mol, ΔE -35.4 ± 0.3 kcal/mol
vinyl alcohol: C=C(Cl)CC=O, barrier 25.8 ± 0.4 kcal/mol, ΔE -53.7 ± 0.4 kcal/mol
furan: ClC1=C[C@H]2C=C[C@@H]1O2, barrier 25.3 ± 0.6 kcal/mol, ΔE -19.6 ± 0.6 kcal/mol
trimethylphosphine: [CH-]=C(Cl)[P+](C)(C)C, barrier 17.7 ± 0.5 kcal/mol, ΔE +6.4 ± 0.5 kcal/mol
trimethylamine: [CH-]=C(Cl)[N+](C)(C)C, barrier 21.1 ± 0.5 kcal/mol, ΔE +13.0 ± 0.5 kcal/mol
hydrazine: [CH-]=C(Cl)[NH2+]N, barrier 19.1 ± 0.4 kcal/mol, ΔE +13.3 ± 0.3 kcal/mol
methylborane: CB/C=C/Cl, barrier 0.1 ± 0.3 kcal/mol, ΔE -61.6 ± 0.4 kcal/mol
pyrrole: ClC1=C[C@H]2C=C[C@@H]1N2, barrier 27.6 ± 0.6 kcal/mol, ΔE -12.8 ± 0.6 kcal/mol
phosphine: PC#CCl.[H][H], barrier 97.2 ± 0.3 kcal/mol, ΔE +5.5 ± 0.3 kcal/mol
formic acid: C=C(Cl)OC=O, barrier 30.6 ± 0.4 kcal/mol, ΔE -31.9 ± 0.5 kcal/mol